Partners for COc1ccc(CBr)cc1: lowest calculated barriers found (gas phase, no zero-point energy; relative to separate molecules; ±0.9 kcal/mol)

| partner | products | barrier (kcal/mol) | reaction energy (kcal/mol) |
|---|---|---|---|
| borane | B[C@@H]1C=C(CBr)C=C[C@H]1OC | 11.2 | 1.1 |
| diazomethane | COC1=CC=C(CBr)[C@@H]2CN=N[C@H]12 | 22.9 | -7.9 |
| nitrone | COC1=C[C@@H]2CN(C)O[C@]2(CBr)C=C1 | 24.8 | -0.2 |
| methyl vinyl ether | COC1=C[C@@H]2C(CBr)=C[C@H]1C[C@@H]2OC | 37.1 | -0.1 |
| vinyl alcohol | COC1=CC=C(CBr)CC1CC=O | 44.0 | -2.4 |